Isomers, calculated energies in kcal/mol (gas phase, no zero-point energy; best shapes found; machine-learned potential)

C1CPNN1 < C=CPNN < CC/P=[NH+]\[NH-] < NNCC=P < C1C[P-]N[NH2+]1 < [CH-]1CP[NH2+]N1
0.0, 15.4 ± 0.4, 17.1 ± 0.4, 26.8 ± 0.4, 43.8 ± 0.4, 78.5 ± 0.4

---

CP(C)(=O)[C@H]1C=C[C@@H](N=O)C=C1 < CP(C)[C@H]1C=C[C@@H]([N+](=O)[O-])C=C1 < CP(C)C1C=CC(=[N+]([O-])O)C=C1 < CP(C)[C@@H]1C=CC=C[C@@H]1ON=O
0.0, 35.0 ± 0.8, 36.2 ± 0.8, 38.6 ± 0.8